Isomers by computed energy, kcal/mol (gas phase, electronic energies; best shapes found; machine-learned potential, ±0.8 kcal/mol)

isomer,energy
CP(C)CC(=N)C1CCC1,0
CP(C)/C=N/CC1CCC1,10
CP(C)[C@H]1N[C@@H]1C1CCC1,18
CP(C)/C=[NH+]/[CH-]C1CCC1,34

isomer,energy
CS(=O)(=O)C/N=C/c1cccs1,0
CS(=O)(=O)[C@H]1N[C@H]1c1cccs1,17
CS(=O)([O-])=C/[NH+]=C/c1cccs1,25
C=S1(=O)OC2(CC=CS2)C2NC21,72
C=S1(=O)OC2C=CSC2C2NC21,77